Partners for F/C=C\CCl: lowest calculated barriers found (gas phase, no zero-point energy; relative to separate molecules; from a machine-learned potential, ±0.02 eV)

- boron trifluoride → FB(F)C(CCl)C(F)F (barrier 1.44 eV, reaction energy 0.50 eV)
- hydrogen chloride → FC(Cl)CCCl (barrier 1.72 eV, reaction energy -0.92 eV)
- nitrone → CN1C[C@@H](CCl)[C@@H](F)O1 (barrier 0.63 eV, reaction energy -1.69 eV)
- phosphaethene → CPC(F)/C=C/Cl (barrier 0.83 eV, reaction energy -1.20 eV)
- hydrogen cyanide → N=CC(F)/C=C/Cl (barrier 1.77 eV, reaction energy -0.32 eV)
- formic acid → O=COC(F)CCCl (barrier 1.46 eV, reaction energy -0.88 eV)